Addition: 15 computed examples (electronic energies, gas phase; relative to separate molecules; closed-shell steps only; ±3 kJ/mol)

(barrier, reaction energy; kJ/mol)
C#CN/C=C\C.CC1OC(=O)S1 → C#CN[C@H](C=C)[C@]1(O)O[C@@H](C)S1: 208, 32
N#CC(=S)SN.SC#CCOCl → N=C(C(=S)SN)C(=C=S)COCl: 69, -131
N=C(N)CS.OCC(=S)C=S → N=C(CS)NS/C=C(/S)CO: 173, -31
N#CC(=S)SN.SC#CCOCl → NSC(=S)/C=N/C(=C=S)COCl: 125, -103
CC(C)OOO.O=C=C1C2=CC12 → C[C@H](C[C@@H]1C2=C(C=O)[C@@H]21)OOO: 246, -127
C=CNC#CS.CC(O)CF → C=CN/C(=C\S)OC(C)CF: 168, -149
C/C(N)=C/O.CNSCOC → CNS[C@H](OC)[C@@](C)(N)[CH-][OH2+]: 421, 230
CC/C(N)=C\N.CC1=NOCO1 → C/C=C(\N)[C@H](N)N1OCO[C@H]1C: 188, -35
C=CC(=O)CO.Fc1cncs1 → OC/C(O)=C/Cc1ncsc1F: 167, -78
C1=CO[SiH2]C1.CC(=O)ONS → CC(=O)ON(S)C1CO[SiH2]C1: 233, -67
CS/C=C(/N)Br.O=CC1OCS1 → CS[C@H](C(=N)Br)[C@H](O)[C@@H]1OCS1: 120, -117
C=COCBr.FCC1=NC1Br → CC(OCBr)N1C(Br)=C1CF: 202, 36
C/N=C(/N)C=O.C=CC#N → C=CC(=N)C(N)(C=O)N=C: 171, -2
C=C1PC1O.CN(C)C(=O)O → CN(C)C(=O)O[C@]1(C)P[C@H]1O: 119, -101
CNNC(C)Br.O=CC(O)CO → C[C@H](Br)NN(C)[C@H](O)[C@@H](O)CO: 119, -62